Calculated relative energies of isomers, kcal/mol (electronic energies, gas phase; best shapes found; ±0.6 kcal/mol)

COC(=O)N(C)C1(C)CCS1 < C=C(CCS)N(C)C(=O)OC < C=CC(C)(S)N(C)C(=O)OC
0, 2, 7

CC1=CC=CCC(N)O1 < CC(=O)C/C=C\C=C/N < CC(=O)CC/C=C\C=N < CC(=O)/C=C/C=C\CN
0, 3, 5, 8

CS(=O)(=O)/C=C/C=C\N < CS(=O)(=O)C/C=C\C=N < CS(=O)(=O)/C=C/CC=N < CS1(=O)=CC=CC(N)O1 < C=S(=O)(O)/C=C/C=C\N < CS(=O)([O-])=C=CCC=[NH2+]
0, 1, 6, 31, 47, 55

C=CCC(=C)CC#N < C=C1CC(=N)[C@@H]2C[C@H]12 < C1=NCC(C2CC2)=C1 < C=C(CC#N)C1CC1 < C=C(C1CC1)C1C=N1
0, 3, 4, 5, 48